Calculated barriers for different R in [R]c1ccc[nH]1 with phosphaethene ([4+2] cycloaddition) (gas phase, electronic energies; relative to separate molecules; lowest routes found; from a machine-learned potential, ±0.7 kcal/mol)

R = methylsulfinyl: C=P.CS(=O)c1ccc[nH]1 → CS(=O)C12C=CC(CP1)N2

| R | barrier (kcal/mol) | reaction energy (kcal/mol) |
|---|---|---|
| tert-butyl | 9 | -13 |
| isopropyl | 10 | -13 |
| H | 11 | -12 |
| methylsulfinyl | 12 | -13 |
| vinyl | 13 | -9 |
| acetyl | 14 | -5 |